[R]C=CC=N (loss of hydrogen cyanide): computed barriers against R (electronic energies, gas phase; products apart; closed-shell steps only; lowest routes found; machine-learned potential)

R = fluoro: N=C/C=C/F → C#N.C=CF

barrier, reaction energy (kcal/mol)
- 4-pyridyl  74.4 ± 2.1  +13.7 ± 0.7
- 4-fluorophenyl  74.7 ± 2.2  +14.2 ± 0.8
- dimethylamino  76.3 ± 0.5  +15.5 ± 0.5
- phenoxy  77.4 ± 0.8  +13.3 ± 0.8
- H  78.4 ± 0.3  +13.2 ± 0.3
- ethyl  78.5 ± 0.5  +13.9 ± 0.4
- fluoro  103.3 ± 0.4  +11.9 ± 0.3
- cyclopropyl  104.3 ± 0.5  +12.8 ± 0.5
- 4-methoxyphenyl  104.4 ± 0.8  +14.4 ± 0.8
- fluoromethyl  105.0 ± 0.4  +12.8 ± 0.4
- carboxymethyl  105.3 ± 0.6  +12.4 ± 0.6
- 4-(trifluoromethyl)phenyl  105.7 ± 1.0  +13.8 ± 1.0
- 2-thienyl  106.9 ± 2.1  +13.5 ± 0.6
- difluoromethyl  109.4 ± 0.5  +12.4 ± 0.5
- isopropyl  109.5 ± 0.5  +13.9 ± 0.5
- cyano  109.5 ± 0.4  +12.2 ± 0.4
- methyl  109.6 ± 0.4  +13.8 ± 0.4
- aminomethyl  109.7 ± 0.4  +13.8 ± 0.4